Loss of ammonia: 10 computed examples (gas phase, no zero-point energy; closed-shell steps only)

barrier in kcal/mol
- C/N=C/C(N)CF → C/N=C/C=C/F.N: 74.6 ± 0.5
- CC(=N)O[C@](C)(O)[C@](C)(N)O → CC(=N)OC(C)(O)C(C)=O.N: 42.1 ± 0.8
- N#Cc1ccc(CC(=N)N)cc1 → N.N#CCc1ccc(C#N)cc1: 65.9 ± 0.8
- N=C(N)CO → N.N#CCO: 65.8 ± 0.4
- N[C@H]1CN=C[C@@H]1Cl → ClC1=CCN=C1.N: 58.4 ± 0.5
- N=C(N)CCF → N.N=C=CCF: 79.5 ± 0.4
- C=C(N(C)OC)C(N)(O)CBr → C=C(C(=O)CBr)N(C)OC.N: 37.2 ± 0.8
- N=C(N)Cc1ccc(N)cc1 → N.N#CCc1ccc(N)cc1: 66.0 ± 0.8
- N=C(N)CCF → N.N#CCCF: 65.4 ± 0.4
- CCN(N)C1=NC1(C)/C=N/C → C/C=N\C1=NC1(C)/C=N/C.N: 76.7 ± 0.8